Calculated reaction path (electronic energies, gas phase; ±0.5 kcal/mol)

C=CCC(=O)F.[BH4-] → C=CCC=O.[BH3-]F

16
reactant, positions in Å
C -0.386 0.241 0.811
C 0.344 1.143 1.748
O 0.232 1.245 2.925
F 1.247 1.920 1.103
C -0.842 0.934 -0.435
C -2.123 1.148 -0.726
H -1.220 -0.190 1.359
H 0.312 -0.563 0.527
H -0.061 1.229 -1.124
H -2.911 0.830 -0.057
H -2.417 1.627 -1.650
B 1.559 -1.865 -0.880
H 0.387 -2.248 -0.861
H 1.608 -0.755 -1.417
H 1.966 -1.763 0.282
H 2.256 -2.664 -1.494

16
transition state, 24.7 kcal/mol above the reactant
C -0.700 -0.044 -0.079
C 0.380 0.000 1.013
O 0.159 0.624 2.066
F 1.593 0.666 0.124
C -1.173 1.322 -0.444
C -2.449 1.689 -0.558
H -1.535 -0.650 0.288
H -0.275 -0.538 -0.957
H -0.383 2.044 -0.618
H -3.253 0.989 -0.364
H -2.726 2.700 -0.828
B 2.315 -1.823 -0.132
H 1.525 -2.706 0.025
H 2.442 -1.358 -1.217
H 0.886 -1.002 1.091
H 3.146 -1.640 0.699

16
product, -23.9 kcal/mol relative to the reactant
C -0.818 -0.274 0.219
C 0.035 -0.282 1.469
O -0.116 0.496 2.385
F 1.897 0.310 -0.331
C -1.246 1.098 -0.175
C -2.512 1.489 -0.315
H -1.690 -0.908 0.419
H -0.227 -0.740 -0.569
H -0.436 1.793 -0.360
H -3.333 0.807 -0.129
H -2.762 2.497 -0.617
B 2.480 -0.965 -0.762
H 1.636 -1.861 -0.611
H 2.787 -0.894 -1.952
H 0.790 -1.078 1.512
H 3.467 -1.219 -0.073

Bond lengths, start to saddle to product (Å; atoms in order): C2–F4 1.35, 1.64, 2.66; B12–H15 1.24, 2.05, 2.84; C2–H15 3.64, 1.13, 1.10; F4–B12 4.28, 2.60, 1.47


CC1=NC(N)=C(C)C1 → CC1=CC(C)N=C1N ([1,5] hydrogen shift)

18
reactant, positions in Å
C -0.858 -0.464 -2.671
C -0.508 -0.157 -1.258
N -1.283 0.508 -0.473
C -0.613 0.595 0.779
N -1.261 1.330 1.762
C 0.591 -0.011 0.785
C 1.583 -0.100 1.891
C 0.773 -0.576 -0.591
H -0.106 -0.055 -3.348
H -0.890 -1.541 -2.837
H -1.826 -0.038 -2.914
H -1.051 1.050 2.705
H -2.252 1.386 1.595
H 2.556 0.291 1.585
H 1.263 0.480 2.756
H 1.741 -1.129 2.222
H 1.637 -0.158 -1.120
H 0.889 -1.663 -0.610

18
transition state, 28.3 kcal/mol above the reactant
C -0.699 -0.340 -2.718
C -0.445 -0.221 -1.253
N -1.315 0.371 -0.404
C -0.653 0.538 0.757
N -1.281 1.142 1.835
C 0.660 0.056 0.738
C 1.611 0.002 1.890
C 0.827 -0.452 -0.564
H -0.487 0.612 -3.205
H -0.065 -1.101 -3.169
H -1.741 -0.589 -2.901
H -0.988 0.804 2.737
H -2.283 1.153 1.738
H 2.632 -0.157 1.549
H 1.592 0.939 2.447
H 1.370 -0.802 2.589
H 1.727 -0.810 -1.039
H -0.078 -1.401 -0.766

18
product, -4.5 kcal/mol relative to the reactant
C -0.550 -0.120 -2.537
C -0.534 -0.784 -1.167
N -1.466 -0.120 -0.258
C -0.773 0.258 0.758
N -1.289 0.989 1.804
C 0.661 -0.088 0.682
C 1.673 0.256 1.723
C 0.804 -0.724 -0.489
H -0.240 0.921 -2.446
H 0.125 -0.629 -3.224
H -1.557 -0.144 -2.947
H -0.846 0.850 2.696
H -2.294 0.982 1.845
H 2.666 -0.070 1.424
H 1.700 1.333 1.894
H 1.436 -0.221 2.676
H 1.720 -1.120 -0.902
H -0.853 -1.826 -1.273

Bond lengths, start to saddle to product (Å; atoms in order): C8–H18 1.09, 1.33, 2.14; C2–H18 2.15, 1.33, 1.10